Computed reactions, easiest found (gas phase, electronic energies; products apart; closed-shell steps only; from a machine-learned potential, ±3 kJ/mol)

{
  "reactant": "CC(=O)OCOCOCCl",
  "reactions_kj_mol": [
    {
      "product": "C=O.CC(=O)OCOCCl",
      "barrier": 245,
      "reaction_energy": 66,
      "type": "loss of formaldehyde"
    },
    {
      "product": "C=C(O)OCOCOCCl",
      "barrier": 315,
      "reaction_energy": 117,
      "type": "[1,3] hydrogen shift"
    },
    {
      "product": "C=C=O.OCOCOCCl",
      "barrier": 318,
      "reaction_energy": 162,
      "type": "loss of ketene"
    },
    {
      "product": "C[C@]1(O)OCO[C@H]1OCCl",
      "barrier": 386,
      "reaction_energy": 13
    }
  ]
}

{
  "reactant": "OB(O)COCOC[SiH3]",
  "reactions_kj_mol": [
    {
      "product": "C=[O+][CH2-].OB(O)OC[SiH3]",
      "barrier": 196,
      "reaction_energy": 194
    },
    {
      "product": "OCB(O)OCOC[SiH3]",
      "barrier": 288,
      "reaction_energy": 21
    },
    {
      "product": "C1OC[SiH2]O1.CB(O)O",
      "barrier": 302,
      "reaction_energy": -130
    },
    {
      "product": "COCB(O)O.O=C[SiH3]",
      "barrier": 316,
      "reaction_energy": 67
    },
    {
      "product": "COCOC([SiH3])B(O)O",
      "barrier": 322,
      "reaction_energy": -4
    }
  ]
}